Calculated barriers (gas phase, electronic energies; relative to separate molecules)

reaction, barrier (kJ/mol)
CPC(O)/C=C\N>>CP/C=C/C=N.O,147 ± 2
CPC(O)/C=C\N>>CP/C=C\C=N.O,173 ± 2
CPC(O)/C=C\N>>CP.N=C/C=C/O,190 ± 2
CPC(O)/C=C\N>>CPC(N)/C=C/O,193 ± 2
CPC(O)/C=C\N>>C/P=C\C=C/N.O,238 ± 2
CC(=C/N)/C(S)=N/CO>>C/C(C=N)=C(\S)NCO,44 ± 3
CC(=C/N)/C(S)=N/CO>>CC(=C=NCO)C=N.S,177 ± 3
C#CC1N=CC(=O)O1>>C#Cc1[nH+]cc([O-])o1,230 ± 2
C#CC1N=CC(=O)O1>>C#CC#[N+]/C=C(/[O-])O,246 ± 2
C#CC1N=CC(=O)O1>>C#CC1[NH+]=C=C([O-])O1,352 ± 2
C#CC1N=CC(=O)O1>>C#CC(=O)/N=C\C=O,369 ± 3
C#CC1N=CC(=O)O1>>C#Cc1ncc(O)o1,436 ± 2
CC(=O)C(O)F.CC1C=C1CN>>C[C@H]1/C(=C\N)[C@H]1[C@](C)(O)[C@H](O)F,122 ± 4
C/N=C\C=C=C(C)C>>C=N/C=C\C=C(C)C,114 ± 2
NC=C=CSN>>N=[S+][CH-]/C=C/N,132 ± 2
NC=C=CSN>>N=C/C=C/SN,209 ± 2
NC=C=CSN>>C#CCN.N=S,215 ± 2
NC=C=CSN>>N.NC#CC=S,220 ± 2
NC=C=CSN>>N/C=C(/N)C=S,242 ± 9